Easiest reactions found, calculated (gas phase, no zero-point energy; relative to separate molecules; products apart, ions in contact; closed-shell steps only; machine-learned potential)

CCON1CNOC1C
  CC1N=CNO1.CCO   reaction energy -24 ± 1 kcal/mol   barrier 60 ± 1 kcal/mol
  CC1NCNO1.CC=O   reaction energy -23 ± 1 kcal/mol   barrier 77 ± 1 kcal/mol
  C=CONCNOCC   reaction energy 20 ± 1 kcal/mol   barrier 78 ± 1 kcal/mol

C=C(O)/C(=C\CC)CC
  C/C=C/C(CC)=C(\C)O   reaction energy -4 ± 1 kcal/mol   barrier 37 ± 1 kcal/mol
  CCC1=C(O)CC1CC   reaction energy 5 ± 1 kcal/mol   barrier 44 ± 1 kcal/mol
  CC/C=C(/CC)C(C)=O   reaction energy -11 ± 1 kcal/mol   barrier 55 ± 1 kcal/mol
  CCCC1(CC)CC1=O   reaction energy 13 ± 1 kcal/mol   barrier 55 ± 1 kcal/mol
  C#C/C(=C\CC)CC.O   reaction energy 26 ± 1 kcal/mol   barrier 82 ± 1 kcal/mol
  C=C(O)C1(CCC)CC1   reaction energy 7 ± 1 kcal/mol   barrier 83 ± 2 kcal/mol

CC1(F)CNC1
  C=C1CNC1.F   reaction energy 21 ± 1 kcal/mol   barrier 63 ± 1 kcal/mol
  CC1=CNC1.F   reaction energy 20 ± 1 kcal/mol   barrier 65 ± 1 kcal/mol
  CC1(CF)CN1   reaction energy 4 ± 1 kcal/mol   barrier 80 ± 1 kcal/mol

CC(=C=N)C(C)=C=O
  CC1=C(C)C(=O)C1=N   reaction energy -18 ± 1 kcal/mol   barrier 21 ± 1 kcal/mol
  CC1=C(C)C(=O)N[C]1   reaction energy -4 ± 1 kcal/mol   barrier 27 ± 1 kcal/mol
  C/C([C]O)=C(\C)C#N   reaction energy 27 ± 1 kcal/mol   barrier 38 ± 1 kcal/mol
  C=C1C(=N)C1(C)C=O   reaction energy 20 ± 1 kcal/mol   barrier 53 ± 2 kcal/mol
  CC(=C=O)C1(C)C=N1   reaction energy 16 ± 1 kcal/mol   barrier 67 ± 1 kcal/mol

CNC(Cl)CNC(=O)ON
  C/N=C\CNC(=O)ON.Cl   reaction energy 22 ± 1 kcal/mol   barrier 31 ± 1 kcal/mol
  CN[C@@H](Cl)CN[C@@]1(O)NO1   reaction energy 31 ± 1 kcal/mol   barrier 63 ± 1 kcal/mol

CCC(C)(N)N.COC1=CPC1
  CCC(C)(N)NC1(OC)CPC1   reaction energy -14 ± 1 kcal/mol   barrier 59 ± 1 kcal/mol

C[C@@]1(N)CC[C@]1(C)C1CC1
  C=C(C)C1CC1.C=C(C)N   reaction energy 15 ± 1 kcal/mol   barrier 58 ± 2 kcal/mol
  C=C1CCC1(C)C1CC1.N   reaction energy 17 ± 1 kcal/mol   barrier 77 ± 1 kcal/mol
  CCC(C)(C(C)=N)C1CC1   reaction energy -8 ± 1 kcal/mol   barrier 86 ± 1 kcal/mol
  C.CC1(C2CC2)CCC1=N   reaction energy 14 ± 1 kcal/mol   barrier 87 ± 2 kcal/mol
  C=C(C1CC1)C(C)(N)CC   reaction energy -1 ± 1 kcal/mol   barrier 99 ± 1 kcal/mol

C[C@@]1(N)OC2=C[C@H]2O1
  CC(N)=O.O=C1C=C1   reaction energy -35 ± 1 kcal/mol   barrier 1 ± 1 kcal/mol

BC1C=C1O.CCC#CCO
  B/C=C(/O)C1C(CC)=C1CO   reaction energy -57 ± 1 kcal/mol   barrier 15 ± 1 kcal/mol
  B[C@@H]1C(=O)[C@@H]1/C(=C/CC)CO   reaction energy -64 ± 1 kcal/mol   barrier 24 ± 1 kcal/mol

CCOC(OC)OC#N
  CCOC#N.COC=O   reaction energy -4 ± 1 kcal/mol   barrier 62 ± 1 kcal/mol
  C=C.COC(O)OC#N   reaction energy 16 ± 1 kcal/mol   barrier 67 ± 1 kcal/mol
  C#N.CCOC(=O)OC   reaction energy -24 ± 1 kcal/mol   barrier 72 ± 1 kcal/mol
  CC.COC(=O)OC#N   reaction energy -10 ± 1 kcal/mol   barrier 89 ± 1 kcal/mol
  C.CCOC(=O)OC#N   reaction energy -16 ± 1 kcal/mol   barrier 95 ± 2 kcal/mol

C=NC1C=CS1.CC(O)([SiH3])Cl
  C=[NH+]C1C=CS1.CC(=O)[SiH3].[Cl-]   reaction energy 6 ± 1 kcal/mol   barrier 7 ± 1 kcal/mol
  C=N[C@@H]1C[C@H](O[C@](C)([SiH3])Cl)S1   reaction energy -20 ± 1 kcal/mol   barrier 48 ± 1 kcal/mol
  C=N[C@@H]1SC[C@H]1O[C@@](C)([SiH3])Cl   reaction energy -19 ± 1 kcal/mol   barrier 60 ± 1 kcal/mol

NC1=NC(=C=O)C1
  C=C(N)N=C=C=O   reaction energy 15 ± 1 kcal/mol   barrier 43 ± 2 kcal/mol
  N=C1CC(=C=O)N1   reaction energy 3 ± 1 kcal/mol   barrier 61 ± 1 kcal/mol
  NC1=CC2C(=O)N12   reaction energy 22 ± 1 kcal/mol   barrier 67 ± 1 kcal/mol
  N=C1CC(C=O)=N1   reaction energy -1 ± 1 kcal/mol   barrier 85 ± 1 kcal/mol